Ring opening, calculated barrier (gas phase, no zero-point energy)

barrier in kcal/mol
NC1=C(S)OCC=C1 | C=C/C=C(/N)C(=O)S | 22 ± 1
CC#C[C@H]1N=C(NC)[C@H]1C | CC#C/C=N\C(=C\C)NC | 36 ± 1
N=C1[C@H](N)[C@H]2NC[C@@H]12 | [NH-]/C(=C/N)C1C=[NH+]C1 | 40 ± 2
CC1(PO)C=C(F)C1 | C=C(F)/C=C(/C)PO | 32 ± 1
ClC1=COC12CS2 | O=C/C(Cl)=C1\CS1 | 21 ± 1
CPC1=C(C)NO1 | CPC(=O)C(C)=N | 20 ± 1
CO[C@H](C)C1=CN[C@H]1C | C/C=C(\C=N)C(C)OC | 34 ± 1
C=C1C(C)=NC1O | C=C=C(C)/N=C\O | 48 ± 1
BOC#CC1(C=N)C=CN1 | BOC#C/C(C=N)=C/C=N | 28 ± 1
NOC1=CC(ON)O1 | NO/C=C/C(=O)ON | 9 ± 1